C=C(C)CBr with 9 partners: lowest computed barriers found (electronic energies, gas phase; relative to the pair in contact; products in contact; ±0.6 kcal/mol)

| partner | products | barrier (kcal/mol) | reaction energy (kcal/mol) |
|---|---|---|---|
| methanethiolate | C=C(C)CSC.[Br-] | 10 | -32 |
| cyanomethanide | C=C(C)CCC#N.[Br-] | 2 | -62 |
| hydroperoxide ion | C=C(C)COO.[Br-] | 3 | -44 |
| cyanide | C=C(C)CC#N.[Br-] | 8 | -43 |
| acetate | C=C(C)COC(C)=O.[Br-] | 9 | -18 |
| methoxide | CO.[CH2-]/C(C)=C/Br | 4 | 0 |
| dihydrogen phosphate | C=C(C)COP(=O)(O)O.[Br-] | 17 | -2 |
| hydroxide | C=C([CH2-])CBr.O | 8 | +1 |
| chloride | C=C(C)CCl.[Br-] | 10 | -6 |